Computed reactant, transition state and product (gas phase, no zero-point energy; machine-learned potential, ±0.03 eV)

C=C1C(F)=CCNC1C → C=CC(=C)/C(F)=C\CN

19
reactant, positions in Å
C 0.503 -1.259 -1.838
C -0.049 -0.504 -0.881
C -1.485 -0.527 -0.629
F -2.220 -1.232 -1.511
C -2.080 0.102 0.383
C -1.247 0.830 1.403
N 0.164 0.471 1.378
C 0.704 0.462 0.018
C 2.197 0.208 0.073
H -0.108 -1.907 -2.448
H 1.564 -1.239 -2.030
H -3.157 0.080 0.473
H -1.329 1.909 1.247
H -1.633 0.633 2.403
H 0.269 -0.462 1.765
H 0.534 1.470 -0.375
H 2.402 -0.798 0.443
H 2.659 0.309 -0.907
H 2.658 0.926 0.747

19
transition state, 3.20 eV above the reactant
C 0.441 -1.484 -1.840
C -0.046 -0.627 -0.937
C -1.464 -0.566 -0.582
F -2.293 -1.288 -1.354
C -1.979 0.148 0.426
C -1.100 0.915 1.374
N 0.283 0.430 1.223
C 0.793 0.398 -0.221
C 2.260 0.325 0.037
H -0.201 -2.181 -2.357
H 1.499 -1.472 -2.062
H -3.048 0.152 0.582
H -1.101 1.984 1.159
H -1.426 0.779 2.404
H 0.355 -0.527 1.566
H 0.529 1.389 -0.604
H 2.645 -0.695 0.076
H 2.858 0.944 -0.624
H 1.344 0.847 1.444

19
product, 0.98 eV relative to the reactant
C 0.433 -1.611 -2.015
C 0.067 -0.586 -1.229
C -1.228 -0.623 -0.541
F -2.096 -1.492 -1.113
C -1.659 0.018 0.548
C -0.849 0.904 1.447
N -0.044 0.090 2.367
C 0.925 0.605 -1.095
C 2.237 0.553 -0.863
H -0.193 -2.482 -2.131
H 1.365 -1.569 -2.559
H -2.671 -0.213 0.856
H -0.163 1.525 0.880
H -1.542 1.577 1.964
H -0.644 -0.544 2.881
H 0.440 1.567 -1.224
H 2.735 -0.390 -0.690
H 2.833 1.454 -0.828
H 0.403 0.687 3.052

Changing bonds at start, saddle and product (Å; atoms numbered as listed): N7–C8 1.46, 1.53, 3.63; C9–H19 1.09, 1.76, 4.33; N7–H19 2.61, 1.16, 1.01